Computed reactions, easiest found (gas phase, no zero-point energy; reactants and products apart; closed-shell steps only)

From C=C(CC)C(C)(C)C(=O)O

| product | reaction energy (kJ/mol) | barrier (kJ/mol) |
|---|---|---|
| CCC(C)=C(C)C.O=C=O | -26 ± 2 | 166 ± 2 |
| CCC1COC(=O)C1(C)C | -39 ± 2 | 314 ± 2 |


From CC1=NSSCC1=S

| product | reaction energy (kJ/mol) | barrier (kJ/mol) |
|---|---|---|
| CC1=NSSC=C1S | 21 ± 2 | 247 ± 2 |
| C=C1NSSCC1=S | 50 ± 2 | 274 ± 2 |
| C=C(N=S)C(=S)CS | 187 ± 9 | 322 ± 2 |
| CC12N=S3SC1C2S3 | 83 ± 2 | 329 ± 2 |


From CC(=O)NCC(O)(O)C=O

| product | reaction energy (kJ/mol) | barrier (kJ/mol) |
|---|---|---|
| C[C@@]1(O)NC[C@](O)(C=O)O1 | 52 ± 3 | 167 ± 3 |
| CC(=O)NCC(=O)C=O.O | 65 ± 3 | 194 ± 3 |
| C/C(O)=N\CC(O)(O)C=O | 63 ± 3 | 212 ± 3 |
| CC1=NCC(O)(O)C(O)O1 | 31 ± 3 | 214 ± 3 |
| C=NC(C)=O.OC=C(O)O | 204 ± 3 | 233 ± 3 |
| CC(=O)N1CC(O)(O)C1O | 57 ± 3 | 248 ± 3 |
| C=C(O)NCC(O)(O)C=O | 121 ± 3 | 293 ± 3 |
| C.O=CC1(O)CNC(=O)O1 | 32 ± 3 | 377 ± 3 |
| CNC(C)=O.O=CC(=O)O | 41 ± 3 | 381 ± 3 |


From CC(=O)C(=S)CCOCN

| product | reaction energy (kJ/mol) | barrier (kJ/mol) |
|---|---|---|
| CC1(O)S/C1=C/COCN | 70 ± 3 | 209 ± 3 |
| C=CC(=S)C(C)=O.NCO | 59 ± 3 | 241 ± 3 |
| C=N.CC(=O)C(=S)CCO | 76 ± 3 | 251 ± 3 |
| CC(=O)/C(S)=C\COCN | 12 ± 3 | 261 ± 3 |
| CCC(=S)C(C)=O.NC=O | -50 ± 3 | 391 ± 9 |


From N=C1OC2N1NCP2O

| product | reaction energy (kJ/mol) | barrier (kJ/mol) |
|---|---|---|
| N=C=O.OP1C=NNC1 | -80 ± 3 | 148 ± 3 |
| N=C=NNCP(O)C=O | 47 ± 3 | 171 ± 3 |
| NC1=[N+]2[N-]CP(O)C2O1 | 158 ± 3 | 207 ± 3 |
| N=C1[N-][NH+]2CP(O)C2O1 | 82 ± 3 | 217 ± 9 |


From O=CCC(O)(O)CCO

| product | reaction energy (kJ/mol) | barrier (kJ/mol) |
|---|---|---|
| C=CO.O=C(O)CCO | 32 ± 2 | 149 ± 2 |
| O.O=CCC(=O)CCO | 42 ± 2 | 180 ± 2 |
| OCC[C@@]1(O)C[C@H](O)O1 | 44 ± 2 | 243 ± 2 |
| C=CO.OCC=C(O)O | 133 ± 2 | 269 ± 2 |
| C=CC(O)(O)CC=O.O | 61 ± 2 | 296 ± 2 |
| O/C=C/C(O)(O)CCO | 44 ± 2 | 308 ± 2 |
| C=O.CC(O)(O)CC=O | 80 ± 2 | 420 ± 2 |


From Fc1ccc(-n2cccc2)cc1

| product | reaction energy (kJ/mol) | barrier (kJ/mol) |
|---|---|---|
| Fc1ccc(C2C=CC=N2)cc1 | 51 ± 4 | 307 ± 4 |
| C=C=C/C=N/c1ccc(F)cc1 | 178 ± 4 | 455 ± 4 |


From C[C@]1(Cl)CC[C@@]1(C)Cl

| product | reaction energy (kJ/mol) | barrier (kJ/mol) |
|---|---|---|
| C=C1CCC1(C)Cl.Cl | 88 ± 2 | 238 ± 2 |
| CC1=CCC1(C)Cl.Cl | 82 ± 2 | 247 ± 2 |
| C=C(Cl)CCC(C)Cl | -5 ± 2 | 261 ± 9 |
| C=C(Cl)C(C)(Cl)CC | -3 ± 2 | 295 ± 9 |
| C[C@@H]1[C@H](Cl)C[C@]1(C)Cl | -2 ± 2 | 316 ± 2 |


From C[C@@H]1C[C@H](F)N[C@H](O)C1=O

| product | reaction energy (kJ/mol) | barrier (kJ/mol) |
|---|---|---|
| C[C@H](C[C@@H](N)F)C(=O)C=O | 29 ± 3 | 186 ± 3 |
| C[C@@H]1C[C@H](F)N=CC1=O.O | 54 ± 3 | 255 ± 3 |
| CC(C)C(=O)C(O)/N=C/F | 47 ± 3 | 475 ± 3 |
| CC(C)C(=O)C(O)/N=C\F | 62 ± 3 | 481 ± 3 |


From Fc1c(Cl)nnp1S.N#CCCF

| product | reaction energy (kJ/mol) | barrier (kJ/mol) |
|---|---|---|
| FC1=P(=S)NN=C1Cl.N#CCCF | -75 ± 4 | 118 ± 4 |
| N#CC[C@@H](F)[C@]1(F)C(Cl)=NNP1S | -146 ± 4 | 190 ± 9 |
| FCC=C=N[C@@]1(F)[C@H](Cl)N=NP1S | 20 ± 4 | 211 ± 4 |


From CC=C=NCN.CN=C=CN=O

| product | reaction energy (kJ/mol) | barrier (kJ/mol) |
|---|---|---|
| CC/C(=N/CN)ON=C=C=NC | -80 ± 4 | 141 ± 4 |


From O=[N+]([O-])CC(O)(O)c1cccs1

| product | reaction energy (kJ/mol) | barrier (kJ/mol) |
|---|---|---|
| O=NOCC(O)(O)c1cccs1 | 9 ± 4 | 275 ± 4 |
| [O-]/[N+](O)=C\C(O)(O)c1cccs1 | 61 ± 4 | 283 ± 4 |
| O=NCC(O)(O)C1=CC=CS1=O | 144 ± 4 | 325 ± 4 |